Lowest calculated barriers found (gas phase, no zero-point energy; products apart; closed-shell steps only)

From C#CCCCNO

| product | reaction energy (kcal/mol) | barrier (kcal/mol) |
|---|---|---|
| C#CCCC=N.O | -26.2 ± 0.5 | 61.2 ± 0.5 |
| C#CCC=C.NO | +21.6 ± 0.5 | 76.5 ± 0.5 |
| C#CC(C)CNO | -0.1 ± 0.5 | 125.2 ± 0.5 |

From C[C@H]1C=C(O)NC[C@H]1C

| product | reaction energy (kcal/mol) | barrier (kcal/mol) |
|---|---|---|
| C[C@@H](C=C=O)[C@H](C)CN | +15.6 ± 0.6 | 43.9 ± 0.6 |
| C[C@H]1C=C=NC[C@H]1C.O | +54.6 ± 0.6 | 67.8 ± 0.6 |
| C[C@H]1C=C([OH2+])[N-]C[C@H]1C | +65.9 ± 0.6 | 68.3 ± 0.6 |
| C=N/C(O)=C\C(C)CC | +21.4 ± 0.6 | 92.7 ± 2.1 |

From C=COC(=O)C(C)(C)F

| product | reaction energy (kcal/mol) | barrier (kcal/mol) |
|---|---|---|
| CC(C)(F)C(=O)CC=O | -2.1 ± 0.6 | 53.3 ± 0.6 |
| C#C.CC(C)(F)C(=O)O | +28.6 ± 0.6 | 60.3 ± 0.6 |
| C=COC(=O)C(=C)C.F | +12.8 ± 0.6 | 64.3 ± 0.6 |
| C[C@H]1C[C@](C)(F)C(=O)O1 | -19.6 ± 0.6 | 96.5 ± 0.7 |